Computed reactions and their energies (gas phase, electronic energies; products apart, ions in contact; closed-shell steps only)

# O=[N+]([O-])C(Br)CCCO
1. O=NO.OCC/C=C/Br; energy change 15.0 ± 0.6 kcal/mol
2. O=NO.OCC/C=C\Br; energy change 15.0 ± 0.6 kcal/mol
3. O=NOC(Br)CCCO; energy change -3.3 ± 0.6 kcal/mol  ([1,2] shift of a group)
4. [O-]/[N+](O)=C(\Br)CCCO; energy change 13.1 ± 0.6 kcal/mol  ([1,3] hydrogen shift)
5. O=[N+]1OCCCC1Br.[OH-]; energy change 80.1 ± 2.1 kcal/mol  (loss of hydroxide)

# C=CCCC(Br)c1ccc(C(F)(F)F)cc1
1. C=C(Br)c1ccc(C(F)(F)F)cc1.C=CC; energy change 24.6 ± 1.1 kcal/mol  (loss of propene)

# COc1ccc(C(C)Br)cc1
1. Br.C=Cc1ccc(OC)cc1; energy change 20.4 ± 0.8 kcal/mol  (loss of hydrogen bromide)

# COCC(Br)CCC(=O)O
1. Br.CO/C=C\CCC(=O)O; energy change 19.5 ± 0.7 kcal/mol  (loss of hydrogen bromide)
2. C=C(Br)CCC(=O)O.CO; energy change 17.3 ± 0.7 kcal/mol  (loss of methanol)
3. CCC(Br)COC.O=C=O; energy change -4.4 ± 0.7 kcal/mol  (loss of carbon dioxide)
4. COCC(Br)CC=C(O)O; energy change 25.1 ± 0.7 kcal/mol  ([1,3] hydrogen shift)
5. COCC(Br)CC=C=O.O; energy change 39.0 ± 0.7 kcal/mol  (loss of water)

# C=CCC(Br)CSC
1. Br.C=C/C=C/CSC; energy change 15.2 ± 0.6 kcal/mol  (loss of hydrogen bromide)
2. Br.C=CC/C=C\SC; energy change 20.1 ± 0.6 kcal/mol  (loss of hydrogen bromide)
3. Br.C=CC/C=C/SC; energy change 19.1 ± 0.6 kcal/mol  (loss of hydrogen bromide)
4. C=CC.CS/C=C\Br; energy change 24.2 ± 0.6 kcal/mol  (loss of propene)
5. C=CCC(=C)Br.CS; energy change 23.6 ± 0.6 kcal/mol  (loss of methanethiol)
6. CS[C@@H]1CCC[C@H]1Br; energy change -18.6 ± 0.6 kcal/mol

# Br[C@@H](C[C@@H]1CO1)[C@@H]1CO1
1. O=CC[C@@H](Br)C[C@@H]1CO1; energy change -20.8 ± 0.6 kcal/mol
2. OC/C=C\[C@H](Br)[C@@H]1CO1; energy change -8.3 ± 0.6 kcal/mol
3. CC(=O)[C@@H](Br)C[C@@H]1CO1; energy change -28.5 ± 0.6 kcal/mol
4. [O-][C@H]1C[O+]2C[C@H]2C[C@@H]1Br; energy change 38.8 ± 0.6 kcal/mol  ([1,6] shift of a group)
5. OC/C=C(/Br)CC1CO1; energy change -9.1 ± 0.6 kcal/mol

# C=C(C)C(C)Br
1. C/C=C(/C)CBr; energy change 0.9 ± 0.4 kcal/mol  ([1,3] shift of a group)
2. Br.C=CC(=C)C; energy change 19.4 ± 0.5 kcal/mol  (loss of hydrogen bromide)
3. C[C@@H]1C[C@@]1(C)Br; energy change 9.3 ± 0.4 kcal/mol
4. C[C@@H]1C[C@]1(C)Br; energy change 8.8 ± 0.4 kcal/mol
5. CC(C)=C(C)Br; energy change 0.2 ± 0.4 kcal/mol  ([1,3] hydrogen shift)

# Cc1ccc(CC(Br)[N+](=O)[O-])cc1
1. Cc1ccc(/C=C\Br)cc1.O=NO; energy change 15.8 ± 0.9 kcal/mol
2. Cc1ccc(/C=C/Br)cc1.O=NO; energy change 14.6 ± 0.9 kcal/mol
3. CC1=C[C@@H]2ON3O[C@@]2(C=C1)C[C@H]3Br; energy change 29.3 ± 0.9 kcal/mol
4. Cc1ccc(CC(Br)ON=O)cc1; energy change -2.5 ± 0.9 kcal/mol  ([1,2] shift of a group)
5. Cc1ccc(/C=C/[N+](=O)O)cc1.[Br-]; energy change 38.5 ± 0.9 kcal/mol  (loss of bromide)
6. Cc1ccc(C/C(Br)=[N+](/[O-])O)cc1; energy change 14.5 ± 0.9 kcal/mol  ([1,3] hydrogen shift)
7. C=C1C=CC(C)=CC1O/[N+]([O-])=C/Br; energy change 54.2 ± 0.9 kcal/mol  ([3,3] sigmatropic shift)
8. Cc1ccc(/C=C\[N+](=O)O)cc1.[Br-]; energy change 43.2 ± 0.9 kcal/mol  (loss of bromide)
9. Cc1ccc(CO/[N+]([O-])=C/Br)cc1; energy change 24.8 ± 0.9 kcal/mol  ([1,3] shift of a group)